Calculated reaction energies (electronic energies, gas phase; relative to separate molecules; from a machine-learned potential, ±4 kJ/mol)

FC(F)CN=[C:1]=[S:2].Oc1c[cH:3]cc[cH:4]1>>OC1=C[C@H:3]2C=C[C@@H:4]1[S:2]/[C:1]2=N\CC(F)F
formed C1-C3, S2-C4
reaction energy 62 kJ/mol

FC(F)CN=[C:1]=[S:2].c1cc[cH:4]c([OH:3])c1>>FC(F)C/N=[CH:1]\[S:2][CH:4]1C=CC=CC1=[O:3]
broken O3-H5; formed C1-H5, S2-C4
reaction energy 69 kJ/mol

FC(F)[CH2:1]N=[C:2]=S.O[c:3]1cccc[cH:4]1>>O[C:3]1([C:2](=S)/N=[CH:1]/C(F)F)C=CC=C[CH2:4]1
broken C1-H5; formed C2-C3, H5-C4
reaction energy 119 kJ/mol

FC(F)[CH2:1]N=[C:2]=S.O[c:3]1cccc[cH:4]1>>O[C:3]1([C:2](=S)/N=[CH:1]\C(F)F)C=CC=C[CH2:4]1
broken C1-H5; formed C2-C3, H5-C4
reaction energy 127 kJ/mol

* * *

S=C=NC[c:1]1scc[cH:2]1.c1cc[cH:4]c([OH:3])c1>>S=C=NC[C@H:1]1SC=C[C@@H:2]1[C@@H:4]1C=CC=CC1=[O:3]
broken O3-H5; formed C1-H5, C2-C4
reaction energy 47 kJ/mol

* * *

C[C:1](CN=C=S)=[O:2].c1cc[cH:4]c([OH:3])c1>>C[C@@:1](CN=C=S)([OH:2])[C@@H:4]1C=CC=CC1=[O:3]
broken O3-H5; formed C1-C4, O2-H5
reaction energy 11 kJ/mol

CC(=O)CN=[C:1]=[S:2].O[c:3]1cc[cH:4]cc1>>CC(=O)C/N=[C:1]1\[S:2][C@H:4]2C=C[C@:3]1(O)C=C2
formed C1-C3, S2-C4
reaction energy 65 kJ/mol